Computed reactions and their energies (gas phase, no zero-point energy; relative to separate molecules; machine-learned potential, ±0.5 kcal/mol)

Reactant: C=CC#N.CNC
Product: CN(C)CCC#N
Reaction energy: -21.4 kcal/mol

Reactant: C=CC#N.CNC
Product: CN(C)CC=C=N
Reaction energy: 4.8 kcal/mol

Reactant: C=CC#N.CNC
Product: CC(C#N)N(C)C
Reaction energy: -22.4 kcal/mol

Reactant: C=CC#N.CNC
Product: C=CC(=N)N(C)C
Reaction energy: -13.9 kcal/mol

Reactant: C=CC#N.CNC
Product: CC=C=NN(C)C
Reaction energy: 21.4 kcal/mol